Calculated barriers (gas phase, electronic energies; relative to separate molecules; ±0.8 kcal/mol)

CCC[C:1](=O)[F:2].C[B:3]1NN[CH2:4]1>>CCC[C:1](=O)[CH2:4]NN[B:3](C)[F:2]
broken C1-F2, B3-C4; formed C1-C4, F2-B3
activation energy 35.5 kcal/mol

CB1CN[NH:3]1.CCC[C:1](F)=[O:2]>>CCC[C:1](F)([OH:2])[N:3]1NCB1C
broken N3-H4; formed C1-N3, O2-H4
activation energy 47.2 kcal/mol